Isomers by computed energy, kcal/mol (gas phase, no zero-point energy; best shapes found; machine-learned potential)

C[C@@H]1COC2(CC2)C[C@@]1(C)Cl  0.0
C[C@H](C=O)[C@](C)(Cl)CC1CC1  6.0 ± 0.8
C=C(Cl)CC1(OCCC)CC1  25.8 ± 0.8

CC=C=C(CCS)/N=C/C  0.0
CC=C=C1CCSN1CC  2.8 ± 0.7
C/C=C1\C(=N\CC)C1CS  17.6 ± 0.7
CC/N=C(/CCS)C1=CC1  22.6 ± 0.7

BN=C(C=C)C(=S)/C=N/C  0.0
B/N=C(/C=C)C(=S)/C=N/C  0.5 ± 0.7
B/N=C1\C(=S)[C@@H](N=C)[C@@H]1C  3.1 ± 0.7
[BH2-]=N/C(=C/C)C(=S)C=[N+]=C  34.3 ± 2.1

C=C1CCC(=O)C(=S)C1  0.0
C=C1CCC(=C=S)OC1  28.7 ± 0.6
C=C1CO[C@@]2(C=S)C[C@@H]12  29.6 ± 0.6
C=C(CO)CC=C=C=S  44.7 ± 0.6

C=C(C)[C@H]1[C@H]2[C@H](CC=O)[C@@H]12  0.0
C=C(C)[C@H]1[C@@H]2[C@H]1[C@H]2[C@@H]1CO1  19.9 ± 0.4
CC(C)=C[C@@H]1C=C1[C@@H]1CO1  24.4 ± 0.4

CN1CN2CC[C@@H]1[C@H](F)C2=O  0.0
CN1CN[C@@H]2C[C@H]1[C@@H](F)C2=O  0.2 ± 0.8
CN1CNCCC1C(F)=C=O  26.2 ± 0.8
C=NCNCC/C=C(/F)C=O  26.5 ± 0.8
CN1/C=C(\F)C(=O)CCNC1  36.8 ± 0.8
C=NCCC(NC)C(F)=C=O  40.1 ± 0.8
C=NCN(C)C(C)C(F)=C=O  43.9 ± 0.8
C[NH+]1CNCC2C([O-])=C(F)C21  47.5 ± 0.8

O=C(O)/C(F)=C/O  0.0
O=C1O[C@@H](O)[C@@H]1F  10.4 ± 0.5
O=C=C(F)C(O)O  34.6 ± 0.5
OC1=C(F)C(O)O1  45.1 ± 0.5

C/C=C\C1=CC1C(=O)OC  0.0
C=C[C@H]1[C@@H]2[C@@H](C(=O)OC)[C@H]12  2.2 ± 0.4
C=C[C@@H]1[C@H]2/C(=C(/O)OC)[C@@H]12  40.9 ± 0.5

C[C@@H]1C[C@H]1/C=N/S#N  0.0
C[C@@H]1C[C@H]1/C=N/N=S  4.7 ± 2.1
C[C@]12C[C@H]1[C@@H]2/N=N\S  17.6 ± 2.1
C[C@@H]1[C@@H]2[C@H](/N=N\S)[C@H]12  22.7 ± 2.1

CC(C)=C[C@@H]1C[C@@H]1[C@@H]1CO1  0.0
CC(C)[C@@H]1[C@H]2[C@@H](CC=O)[C@@H]12  0.2 ± 0.4
CC(C)[C@H]1[C@@H]2/C(=C/CO)[C@@H]21  15.6 ± 0.4
CC(C)[C@@H]1[C@@H]2[C@H]1[C@@H]2[C@@H]1CO1  22.3 ± 0.4